Calculated barriers for different R in [R]COC(C)=O with methyl vinyl ether (addition) (gas phase, electronic energies; relative to separate molecules; lowest routes found)

R = methoxymethyl: C=COC.COCCOC(C)=O → C=C(OCCOC)OC(C)OC

| R | barrier (kcal/mol) | reaction energy (kcal/mol) |
|---|---|---|
| methoxymethyl | 43.6 ± 0.5 | 9.9 ± 0.5 |
| H | 43.8 ± 0.4 | 9.6 ± 0.4 |
| propynyl | 44.0 ± 0.5 | 9.3 ± 0.5 |
| propargyl | 45.8 ± 0.5 | 8.0 ± 0.5 |
| dihydroxyboryl | 46.0 ± 0.8 | 9.2 ± 0.8 |
| allyl | 46.0 ± 0.5 | 8.8 ± 0.5 |